Isomers, calculated energies in eV (electronic energies, gas phase; best shapes found; ±0.02 eV)

CC(=N)/C=C/C#CCF < C=C(N)/C=C/C#CCF < C=C=C=CC(F)C(C)=N < CC(=N)C1C=C1/C=C\F < CC1=NC1C=C=CCF
0.00, 0.12, 0.46, 0.68, 0.96

C/C(=C\C(N)O)CN < C[C@@]1(C[C@H](N)O)CN1 < C[C@@H](CN)[C@@H]1O[C@H]1N < C/C(=[C-]\C([NH3+])O)CN
0.00, 0.16, 0.40, 2.85

CC1CSC(C#N)=CC1=S < CC1CSC(C#N)=C=C1S < C[C@@H](C=S)[C@H](S)C#CC#N < CC1C[SH+]C(C#N)=C=C1[S-]
0.00, 1.69, 1.93, 3.11

O=C1OCCC(Cl)P1 < O=C1POCCC1Cl < Cl[C@@]12OCC[C@@H]1OP2 < Cl[C@@H]1CCO[C@@]12OP2 < [PH-]/[O+]=C1\OCCC1Cl < [PH-]/[O+]=C1/OCCC1Cl
0.00, 0.01, 0.73, 0.78, 1.85, 1.95

CC/N=C(\C)N(C)O < CC/N=C(\C)[NH+](C)[O-] < C=C([N-]CC)[NH+](C)O
0.00, 0.97, 1.57

C[C@@H]1[C@H]2N=C[C@]1(C)C(=O)N2 < CC1=CN[C@@H](N=C=O)[C@H]1C < C[C@@H]1[C@H]2N=C[C@]1(C)C(O)=N2 < C[C@@H]1C=N[C@@H]2OC(=N)[C@]12C
0.00, 0.14, 0.68, 0.84

Cc1ccc(C)c([SiH3])n1 < C=C1C=CC(C)=C([SiH3])N1 < CC1=C=CC(C)=C([SiH3])N1
0.00, 0.92, 2.41

CC(C)(Cl)CPO < C[C@@H](Cl)[C@@H](C)PO < CC(C)C(Cl)PO
0.00, 0.07, 0.15

CN[Si]1([SiH3])CN[SiH2]S1 < CN[SiH]1CN[SiH2][SiH2]S1 < CN[Si]1(S[SiH3])CN[SiH2]1 < C/N=[Si](/[SiH2]NC)S[SiH3] < C=[NH+][Si]([SiH2-])(NC)S[SiH3]
0.00, 0.18, 0.83, 1.89, 2.50

CNCN(N)C=O < NN1CNCC1O < NNCNCC=O < NNCN/C=C/O
0.00, 0.34, 0.69, 1.06